Easiest reactions found, calculated (electronic energies, gas phase; ±3 kJ/mol)

**C/C=C1/C=C2NOCCC21**
1. CC=C=CC1=CCCON1; ΔE = -11 kJ/mol, activation energy 157 kJ/mol
2. CCC1=C[C@@]23NO[C@@H]2C[C@@H]13; ΔE = 108 kJ/mol, activation energy 317 kJ/mol
3. CCC1=CC2=C1CCON2; ΔE = 139 kJ/mol, activation energy 348 kJ/mol